[1,5] hydrogen shift: 19 computed examples (electronic energies, gas phase; closed-shell steps only)

reaction energy, barrier in kcal/mol
CC1=CC=CC1Br>>CC1C=CC=C1Br  2 ± 1  33 ± 1
C/C(N)=C(/C=O)CCS>>CC(=N)/C(=C\O)CCS  5 ± 1  8 ± 1
C=NC1=C(C)C(Br)=CC1>>C=C1C(Br)=CC/C1=N/C  3 ± 1  38 ± 1
CC1OCC(=O)C(=S)N1C>>C=[N+]1C([S-])=C(O)COC1C  21 ± 1  77 ± 1
CC1=CNNC(C)=C1F>>CC1=NNCC(C)=C1F  -12 ± 1  46 ± 1
C#C/C(=C\O)C(N)CS>>C=C=C(C=O)C(N)CS  -5 ± 1  42 ± 1
CC1=CC=CC1Br>>C=C1C=CCC1Br  1 ± 1  78 ± 1
C=C1C[SiH2]NN1C[SiH3]>>CC1=[N+](C[SiH2-])N[SiH2]C1  27 ± 1  45 ± 1
CS(=O)CC=C=CC=O>>CS(=O)CC#C/C=C\O  0 ± 1  45 ± 1
C=C/C(=C/C(P)=S)CO>>C=CC(/C=C(/P)S)=C/O  -5 ± 1  25 ± 1
CCCC/C(NCS)=C(/O)Cl>>CCCC/C(=[NH+]\C[S-])C(O)Cl  18 ± 1  35 ± 1
N#CC(=O)SC1=NOCC1>>N#C/C(O)=[S+]/C1=CCO[N-]1  49 ± 2  62 ± 2
OCCC=C=Cc1ccccc1>>OCCC#C/C=C1/C=CC=CC1  28 ± 1  65 ± 1
B1CCC2=NCC=C2O1>>B1CCC2=C(CC=N2)O1  5 ± 1  33 ± 1
C=NC1=C(C)C(Br)=CC1>>C=NC1C=CC(Br)=C1C  7 ± 1  34 ± 1
BC1=CC(=O)CSC1C>>B=C1C=C(O)CSC1C  27 ± 1  94 ± 1
C=C=CCN(C)C>>C#C[CH-]C[NH+](C)C  47 ± 1  52 ± 1
BC1=CC(=O)CSC1C>>BC1=C(C)SCC(O)=C1  1 ± 1  71 ± 2
CCC(=C(\C)F)/C(S)=C\O>>CC/C(=C(\S)C=O)C(C)F  -6 ± 1  34 ± 1